Lowest calculated barriers found (gas phase, electronic energies; ±2 kJ/mol)

C=NCC1(F)CN1[SiH3]

| product | barrier (kJ/mol) | reaction energy (kJ/mol) | kind |
|---|---|---|---|
| CN1CC2(F)CN2[SiH2]1 | 188 | -132 |  |
| C=NC/C(F)=[N+](\[CH2-])[SiH3] | 195 | 132 | ring opening |
| C=NCC/C(F)=N/[SiH3] | 237 | -98 |  |
| C=NCC1(F)[CH-][NH+]1[SiH3] | 270 | 204 | [1,2] hydrogen shift |
| C=N/C=C(/F)CN[SiH3] | 277 | -47 |  |
| C=N/C=C(\F)CN[SiH3] | 304 | -38 |  |